Computed reactions and their energies (electronic energies, gas phase; relative to separate molecules; products in contact; machine-learned potential, ±0.8 kcal/mol)

Reactions of O=C1C=C([C@@H]2CO2)[C@]([O-])(F)O1
  O=C1OC([O-])=C[C@@]1(F)[C@@H]1CO1   ΔE 2.0 kcal/mol  ([1,2] shift of a group)
  F.O=C1OC([O-])=C/C1=C1/CO1   ΔE 10.0 kcal/mol  (loss of hydrogen fluoride)
  O=C(F)/C=C(\C(=O)[O-])C1CO1   ΔE -1.6 kcal/mol
  O=C1C=C(C([O-])CF)C(=O)O1   ΔE -2.8 kcal/mol
  O=C(F)OC(=O)C=C=CC[O-]   ΔE 35.7 kcal/mol


Reactions of CC1(CF)N=C1CO
  C=C(CF)C(=N)CO   ΔE -21.9 kcal/mol
  C=C(C)/N=C(\F)CO   ΔE -26.4 kcal/mol
  C[C@@]1(CF)C(=N)[C@H]1O   ΔE 1.8 kcal/mol


Reactions of O=c1ccc(O)ns1.O=c1cncno1
  O=c1ccc(=O)n(C2(O)C=NC=NO2)s1   ΔE 1.9 kcal/mol  (addition)
  O=C1C=NC(n2sc(=O)ccc2=O)NO1   ΔE -5.2 kcal/mol  (addition)
  O=C1ON=CN2[C@H]1N1SC(=O)[C@@H]2C=C1O   ΔE -0.9 kcal/mol  ([4+2] cycloaddition)
  O=C(/C=N\C=N/O)Oc1ccc(=O)sn1   ΔE 4.5 kcal/mol
  O=C1CN=CN(c2cc(O)nsc2=O)O1   ΔE -14.8 kcal/mol  (addition)